Loss of carbon monoxide, calculated reaction energy (gas phase, no zero-point energy; reactants and products apart; closed-shell steps only; ±0.5 kcal/mol)

reaction energy in kcal/mol
C[Si@@H](N)C(=O)S[C@H](Br)CN>>C[Si@@H](N)S[C@H](Br)CN.[C-]#[O+]  -10
NC(=O)[SiH2]Cl>>N[SiH2]Cl.[C-]#[O+]  -7
O=C(Cl)C(=O)OC1CC1>>O=C(Cl)OC1CC1.[C-]#[O+]  0
CC(=O)O.O=COO>>CC(=O)O.OO.[C-]#[O+]  12
CC1(C(=O)Cl)CO1>>CC(=O)CCl.[C-]#[O+]  -14
C=C(BO)NC=C=O>>C=C1BOCN1.[C-]#[O+]  -9
CC(=N)C1(C(=O)Br)CC1>>CC(=N)C1(Br)CC1.[C-]#[O+]  13
CC(C)(C)CC(=O)O>>CC(C)(C)CO.[C-]#[O+]  27
CCC(=O)O>>CCO.[C-]#[O+]  28